Computed reactions and their energies (gas phase, electronic energies; reactants and products apart; from a machine-learned potential, ±2 kJ/mol)

CC(N)(F)C=S.CC1NN=C1P
→ C[C@@H]1NN(SC[C@@](C)(N)F)C1=P: energy change -73 kJ/mol  (addition)
→ CC1=C(P)N(SCC(C)(N)F)N1: energy change -67 kJ/mol  (addition)
→ C[C@@H]1NN=C1P[C@H](S)[C@@](C)(N)F: energy change -118 kJ/mol  (addition)

---

CCC(Br)=C=CC=O
→ CC/C(Br)=C1\C=CO1: energy change +64 kJ/mol  (ring closure (ring of 4))
→ C#CC(Br)CC.[C-]#[O+]: energy change +21 kJ/mol  (loss of carbon monoxide)
→ Br.CCC#CC=C=O: energy change +79 kJ/mol  (loss of hydrogen bromide)
→ CC1C(Br)=C1/C=C\O: energy change +93 kJ/mol
→ C/C=C(Br)/C=C\C=O: energy change -50 kJ/mol  ([1,3] hydrogen shift)
→ CCC(Br)=C=C=CO: energy change +73 kJ/mol  ([1,3] hydrogen shift)